Computed activation energies (electronic energies, gas phase; relative to separate molecules; closed-shell steps only; from a machine-learned potential)

reactant: CNSC(=[O:1])[OH:2].N[C:3]1=[CH:4]CC=N1
product: CNSC([O:1][C:3]1(N)N=CC[CH2:4]1)=[O:2]
bonds: broken O2–H5; formed O1–C3, H5–C4
barrier: 8 ± 1 kcal/mol

reactant: CNS[C:1](O)=[O:2].NC1=[CH:3]C[CH:4]=N1
product: CNS[C@@:1]1(O)[O:2][C@@H:3]2C[C@H:4]1N=C2N
bonds: formed C1–C4, O2–C3
barrier: 39 ± 1 kcal/mol

reactant: C1=NC([NH2:3])=[CH:4]C1.CNS[C:1](O)=[O:2]
product: CNS[C:1](O)([OH:2])[CH:4]1CC=NC1=[NH:3]
bonds: broken N3–H5; formed C1–C4, O2–H5
barrier: 40 ± 1 kcal/mol

reactant: CNSC(=O)[OH:1].NC1=[CH:2]C[CH:3]=N1
product: CNSC(=O)[O:1][CH:2]1C[CH2:3]N=C1N
bonds: broken O1–H4; formed O1–C2, H4–C3
barrier: 46 ± 1 kcal/mol

reactant: C[NH:1]SC(=O)O.NC1=CC[CH:2]=N1
product: C/[N:1]=[S+]/C(=O)O.NC1=CC[CH2:2][N-]1
bonds: broken N1–H3; formed H3–C2
barrier: 48 ± 2 kcal/mol


reactant: C#CC(C(C)C)[CH2:1][NH:2][O:3]C
product: C#CC(C(C)C)[CH:1]=[NH:2].C[OH:3]
bonds: broken C1–H4, N2–O3; formed O3–H4
barrier: 60 ± 1 kcal/mol

reactant: CONC[CH:2](C#[CH:1])[CH:3](C)[CH3:4]
product: CONC[CH:2]=C=[CH2:1].C[CH:3]=[CH2:4]
bonds: broken C2–C3, C4–H5; formed C1–H5
barrier: 60 ± 1 kcal/mol


reactant: C[SiH2][CH2:4]C=[CH2:3].N=C1CC1[CH:2]=[CH2:1]
product: C[SiH2]/[CH:4]=C\[CH2:3][CH2:1][CH2:2]C1CC1=N
bonds: broken C4–H5; formed C1–C3, C2–H5
barrier: 34 ± 1 kcal/mol

reactant: C[SiH2][CH2:4]C=[CH2:3].N=C1CC1[CH:2]=[CH2:1]
product: C[SiH2]/[CH:4]=C/[CH2:3][C@H:2]([C@H]1CC1=N)[CH3:1]
bonds: broken C4–H5; formed C1–H5, C2–C3
barrier: 35 ± 1 kcal/mol

reactant: C[SiH2][CH2:4]C=[CH2:3].N=C1CC1[CH:2]=[CH2:1]
product: C[SiH2]/[CH:4]=C/[CH2:3][C@@H:2]([C@H]1CC1=N)[CH3:1]
bonds: broken C4–H5; formed C1–H5, C2–C3
barrier: 37 ± 1 kcal/mol

reactant: C[SiH2]C[CH:4]=[CH2:3].N=C1C[CH:2]1C=[CH2:1]
product: C[SiH2]C[CH:4]([CH2:1]/C=[C:2]1/CC1=N)[CH3:3]
bonds: broken C2–H5; formed C1–C4, H5–C3
barrier: 39 ± 1 kcal/mol